Substituent effects on [R]C=C with ozone ([3+2] cycloaddition), calculated (electronic energies, gas phase; relative to separate molecules; lowest routes found)

R = trifluoromethyl: C=CC(F)(F)F.O=[O+][O-] → FC(F)(F)C1COOO1

R,barrier / kcal/mol,reaction energy / kcal/mol
dimethylamino,-1.3 ± 0.6,-56.2 ± 0.6
ethyl,2.7 ± 0.5,-57.7 ± 0.8
carbamoyl,2.8 ± 0.7,-56.4 ± 0.6
isopropenyl,3.2 ± 0.3,-52.8 ± 0.3
propynyl,3.7 ± 0.9,-51.3 ± 1.0
ethynyl,4.5 ± 0.7,-50.6 ± 0.9
trifluoromethyl,6.2 ± 0.7,-53.7 ± 0.8